Lowest calculated barriers found (electronic energies, gas phase; relative to separate molecules; products apart, ions in contact; closed-shell steps only; machine-learned potential)

Start: FCC1=C2NC12.O=C1CN=CN1
1. O=C1NC=N[C@H]1[C@H]1NC=C1CF; barrier 12.6 ± 0.9 kcal/mol, ΔE -75.2 ± 0.8 kcal/mol
2. FC[C@H]1C2=[NH+][C@@H]21.[O-]c1cnc[nH]1; barrier 30.5 ± 0.8 kcal/mol, ΔE +27.0 ± 2.2 kcal/mol  (hydrogen transfer between molecules)
Start: CC(=O)N(N)C1=CC1
1. C=C=O.NN=C1CC1; barrier 51.5 ± 0.6 kcal/mol, ΔE +19.4 ± 0.6 kcal/mol  (loss of ketene)
2. C/C=[C-]\[N+](=N)C(C)=O; barrier 67.2 ± 0.6 kcal/mol, ΔE +12.9 ± 0.6 kcal/mol
3. CC=O.NN=C1C=C1; barrier 76.5 ± 0.6 kcal/mol, ΔE +38.0 ± 0.6 kcal/mol  (loss of acetaldehyde)
Start: COCC#CC(C)C(F)(Cl)Cl
1. C=C=CC(C)C(F)(Cl)Cl.C=O; barrier 48.8 ± 0.8 kcal/mol, ΔE +7.7 ± 0.8 kcal/mol  (loss of formaldehyde)
2. COCC#C/C(C)=C(\F)Cl.Cl; barrier 60.8 ± 0.8 kcal/mol, ΔE +15.0 ± 0.8 kcal/mol  (loss of hydrogen chloride)
3. C=C=C=C(C)C(F)(Cl)Cl.CO; barrier 68.6 ± 0.8 kcal/mol, ΔE +23.2 ± 0.8 kcal/mol  (loss of methanol)
4. COCC#CC(C)=C(Cl)Cl.F; barrier 69.5 ± 0.8 kcal/mol, ΔE +10.8 ± 0.8 kcal/mol  (loss of hydrogen fluoride)
5. C=O.CC#CC(C)C(F)(Cl)Cl; barrier 78.4 ± 2.1 kcal/mol, ΔE +5.7 ± 0.8 kcal/mol  (loss of formaldehyde)
6. COC/C=C1/CC1C(F)(Cl)Cl; barrier 89.8 ± 2.1 kcal/mol, ΔE +4.8 ± 0.8 kcal/mol
7. C#CCOC.C=CC(F)(Cl)Cl; barrier 117.8 ± 0.8 kcal/mol, ΔE +30.0 ± 0.8 kcal/mol
Start: CN1CCC2(C)OCC=C12
1. C=CC1(C)OCC/C1=N\C; barrier 75.2 ± 0.7 kcal/mol, ΔE +4.3 ± 0.7 kcal/mol
Start: C=C=C(CC)C1(Cl)CCN1
1. C#C/C(CC)=C1\CCN1.Cl; barrier 23.8 ± 0.7 kcal/mol, ΔE +15.5 ± 0.7 kcal/mol  (loss of hydrogen chloride)
2. C=C.CC#CC1(Cl)CCN1; barrier 59.5 ± 0.7 kcal/mol, ΔE +27.9 ± 0.7 kcal/mol  (loss of ethylene)
3. C=C.C=C=C(CC)C(=N)Cl; barrier 62.0 ± 2.1 kcal/mol, ΔE +9.2 ± 0.7 kcal/mol  (retro-[2+2] cycloaddition)
Start: C=CC1=C(O)C(C)(N)C1
1. C/C=C1/CC(C)(N)C1=O; barrier 29.3 ± 0.6 kcal/mol, ΔE -10.7 ± 0.6 kcal/mol  ([1,5] hydrogen shift)
2. C=CC(=C)/C(O)=C(\C)N; barrier 31.2 ± 0.6 kcal/mol, ΔE -3.5 ± 0.6 kcal/mol  (ring opening)
3. C=C/C(=C\O)CC(C)=N; barrier 62.1 ± 0.7 kcal/mol, ΔE -5.7 ± 0.6 kcal/mol
4. C=C[C@H]1C[C@](C)(N)C1=O; barrier 66.5 ± 0.6 kcal/mol, ΔE -5.9 ± 0.6 kcal/mol
5. C/C=C1\C[C@]2(C)N[C@]12O; barrier 85.8 ± 0.6 kcal/mol, ΔE +14.3 ± 0.6 kcal/mol
Start: O[C@]12C[SiH2][C@H](O1)S2
1. O=C(O)C[SiH2]C=S; barrier 15.9 ± 0.5 kcal/mol, ΔE -23.3 ± 0.6 kcal/mol
2. O=C[SiH2]CC(O)=S; barrier 24.7 ± 0.5 kcal/mol, ΔE -9.8 ± 0.5 kcal/mol
Start: O=c1ccoc(B(O)O)c1
1. OB(O)C1=CC(O)=C=CO1; barrier 64.8 ± 0.7 kcal/mol, ΔE +45.5 ± 0.7 kcal/mol  ([1,3] hydrogen shift)
2. OB(O)C1=C=C(O)C=CO1; barrier 67.3 ± 0.7 kcal/mol, ΔE +39.8 ± 0.7 kcal/mol  ([1,3] hydrogen shift)